Easiest reactions found, calculated (electronic energies, gas phase; from a machine-learned potential)

reaction, reaction energy, barrier (kJ/mol)
C[C@H]1C[C@@H]1[CH+]P(C)C>>CCCC1=C[P+]1(C)C,-31 ± 2,182 ± 2
C[C@H]1C[C@@H]1[CH+]P(C)C>>[CH2+]CC/C=C/P(C)C,165 ± 9,200 ± 9
C[C@H]1C[C@@H]1[CH+]P(C)C>>C=[P+](C)/C=C/CCC,-4 ± 2,231 ± 2
C[C@H]1C[C@@H]1[CH+]P(C)C>>C[CH+]CC(C)/C=P/C,119 ± 2,350 ± 3